Computed activation energies (gas phase, no zero-point energy; relative to separate molecules; closed-shell steps only)

C1=COCPC=1.N=C1N=CCP1
1. C1=CC(NC2=PCC=N2)PCO1; barrier 26 ± 4 kJ/mol
2. C1=NC(NC2=COCPC2)=PC1; barrier 64 ± 4 kJ/mol
3. N=c1[pH]ccn1C1=COCPC1; barrier 101 ± 4 kJ/mol
4. N=C1N=CCP1C1=CPCOC1; barrier 110 ± 9 kJ/mol
5. NC1(C2=COCP=C2)N=CCP1; barrier 112 ± 9 kJ/mol

* * *

CCN1NN1N.O=C1[C@@]23C=C[C@@]12O3
1. CCN1NN1N[C@@]1(O)[C@@]23C=C[C@@]12O3; barrier 128 ± 4 kJ/mol

* * *

C=C(O)C(=O)C(O)CN
1. C=C(O)C(O)(C=O)CN; barrier 198 ± 3 kJ/mol
2. C=C(O)/C(O)=C\O.C=N; barrier 199 ± 3 kJ/mol
3. C[C@@]1(O)NC[C@H](O)C1=O; barrier 261 ± 3 kJ/mol
4. C[C@@]1(O)NC[C@@H](O)C1=O; barrier 270 ± 3 kJ/mol
5. C=CO.NCC=O.[C-]#[O+]; barrier 309 ± 3 kJ/mol
6. C=C(O)C(=O)/C=C/N.O; barrier 330 ± 3 kJ/mol
7. C#CC(=O)C(O)CN.O; barrier 349 ± 3 kJ/mol
8. C=C=O.NCC(O)C=O; barrier 449 ± 3 kJ/mol

* * *

C[C@@H]1C[C@H]1CC(=O)[SiH3]
1. C[C@@H]1C[C@H]1CC(O)=[SiH2]; barrier 240 ± 2 kJ/mol
2. C[C@H]1CC(=O)[SiH2][C@@H]1C; barrier 278 ± 9 kJ/mol
3. C=C(C)CCC(=O)[SiH3]; barrier 287 ± 2 kJ/mol
4. C=C(O)[SiH3].CC1C=C1; barrier 309 ± 2 kJ/mol

* * *

C1CN2CCC(=N1)O2
1. C=NCCC(=O)N=C; barrier 72 ± 2 kJ/mol

* * *

O=C1[C@@H]2C[SiH2][C@@]1(F)C2
1. C=CC[SiH2]C(F)=C=O; barrier 162 ± 2 kJ/mol
2. FC1=C2O[SiH2]CC2C1; barrier 180 ± 2 kJ/mol
3. C=C(F)[SiH2]CC=C=O; barrier 193 ± 2 kJ/mol
4. O=C1[SiH2]C[C@@H]2C[C@]12F; barrier 222 ± 2 kJ/mol
5. OC1=C2C[SiH2]C1(F)C2; barrier 373 ± 2 kJ/mol

* * *

CC1(C)S[C@@](C)(O)[C@@H]1O
1. CC(=O)C(O)C(C)(C)S; barrier 157 ± 3 kJ/mol
2. CC(C)SC(C)(O)C=O; barrier 344 ± 3 kJ/mol
3. CC(=O)SC(C)(C)CO; barrier 354 ± 3 kJ/mol

* * *

COC[O+](C)C[SiH2]Cl
1. C=O.C[O+](C)C[SiH2]Cl; barrier 253 ± 2 kJ/mol